Computed reactions and their energies (gas phase, electronic energies; relative to separate molecules; products apart, ions in contact; closed-shell steps only)

CON1C[C@@H](C)C[C@H]1C
1. CO.C[C@@H]1C=N[C@H](C)C1; energy change -20.5 ± 0.6 kcal/mol  (loss of methanol)


C[C@@H]1[C@H]2O[C@](F)(Cl)[C@@H]12
1. CC(C=O)/C=C(\F)Cl; energy change -19.8 ± 0.6 kcal/mol


PCN1CC1Cl.S=C=C1NP1
1. S=C[C@@]1(PCN2C[C@@H]2Cl)NP1; energy change -42.0 ± 0.8 kcal/mol  (addition)
2. PCN1CC(=S)[C@@]2(NP2)[C@@H]1Cl; energy change -70.9 ± 0.8 kcal/mol


NC1(Cl)CN=CN1
1. NC1=[NH+]C=NC1.[Cl-]; energy change -9.3 ± 0.5 kcal/mol  (dissociation)
2. Cl.N=C1CN=CN1; energy change 7.5 ± 0.5 kcal/mol  (loss of hydrogen chloride)
3. N=CNCC(=N)Cl; energy change 7.5 ± 0.5 kcal/mol
4. NC1(Cl)C=NC=N1.[H][H]; energy change 37.5 ± 0.5 kcal/mol  (loss of hydrogen)


B[Si]1(C)CO1.CC1(CN)NO1
1. C/C(CN)=[NH+]\O[BH2-][Si]1(C)CO1; energy change -51.6 ± 0.8 kcal/mol


NC(=O)ONO
1. N=O.NC(=O)O; energy change -4.1 ± 0.4 kcal/mol
2. N=C(O)ONO; energy change 19.2 ± 0.4 kcal/mol  ([1,3] hydrogen shift)


CC1CCC(F)=C1Br
1. C.FC1=CCC=C1Br; energy change 19.6 ± 0.6 kcal/mol  (loss of methane)
2. C[C@@H]1C[C@@H]2[C@H](F)[C@]12Br; energy change 29.6 ± 0.6 kcal/mol
3. C[C@@H]1[C@@H]2C[C@H](F)[C@]12Br; energy change 27.4 ± 0.6 kcal/mol
4. CC1CC=C=C1Br.F; energy change 72.2 ± 0.6 kcal/mol  (loss of hydrogen fluoride)
5. FC1=C(Br)CCCC1; energy change -4.6 ± 0.6 kcal/mol


C[C@@H]1C2=C[C@H]2O[C@]1(C)N=O
1. CC(=O)N=O.CC=C1C=C1; energy change 15.8 ± 2.1 kcal/mol  (retro-[4+2] cycloaddition)
2. C=C(N=O)OC1C/C1=C/C; energy change -8.7 ± 0.7 kcal/mol